Substitution at oxygen: 8 computed examples (gas phase, electronic energies; reactants and products apart; closed-shell steps only)

(barrier, reaction energy; kcal/mol)
CP(C)C.N#C/C=C/[N+](=O)[O-] → CP(C)(C)=O.N#C/C=C/N=O: 23.1 ± 2.2, -45.1 ± 0.8
C#[N+][O-].CS/C=C\C#N → C#N.CS(=O)/C=C\C#N: 47.2 ± 0.6, -29.2 ± 0.6
CN(C)C.N#C/C=C\[N+](=O)[O-] → C[N+](C)(C)[O-].N#C/C=C\N=O: 53.2 ± 0.8, 33.0 ± 0.8
C#[N+][O-].N#C/C=C\S → C#N.N#C/C=C\[SH]=O: 53.4 ± 0.6, -17.9 ± 0.6
C#[N+][O-].CO/C=C/C#N → C#N.C[O+]([O-])/C=C/C#N: 67.4 ± 0.7, 63.4 ± 0.6
C=[N+](C)[O-].C[Si](C)(C)/C=C/C#N → C=NC.C[Si](C)(C)/C=C/C#[N+][O-]: 71.6 ± 0.8, 20.7 ± 0.8
C=[N+](C)[O-].CC(=O)N/C=C/C#N → C/C(=[NH+]/C=C/C#N)O[O-].C=NC: 79.0 ± 0.8, 66.6 ± 0.8
CP(C)/C=C\C#N.O=[N+]([O-])O → CP(C)/C=C\C#[N+][O-].O=NO: 82.8 ± 0.8, 24.6 ± 0.8